Isomers, calculated energies in kJ/mol (electronic energies, gas phase; best shapes found)

| isomer | energy |
|---|---|
| CC(C)CC(=O)S | 0 |
| CC(C)C(O)C=S | 77 ± 2 |
| CC(C)[C@H]1O[C@@H]1S | 134 ± 2 |

| isomer | energy |
|---|---|
| C[C@]1(N)C[C@H]1N=C=CO | 0 |
| CC1(C)C=NC([C]O)N1 | 5 ± 3 |
| CC(C)(N)/C=N\C#CO | 11 ± 3 |
| CC(C)([NH3+])/C=N\C#C[O-] | 73 ± 3 |
| CC1(C)C=N[C-]=C(O)[NH2+]1 | 115 ± 3 |

| isomer | energy |
|---|---|
| S=C=C/C=N\S | 0 |
| S=C=C/C=N/S | 1 ± 9 |
| [S-]/N=C\C=C=[SH+] | 186 ± 9 |
| S=NC1C=C1S | 187 ± 9 |

| isomer | energy |
|---|---|
| C[C@@H]1[C@@H](N)C=N[Si@@H]1O | 0 |
| C/C=C(N)/C=N\[SiH2]O | 50 ± 2 |
| C[C@H]1[SiH2]OC(=N)[C@@H]1N | 67 ± 2 |
| C[C@H]1[SiH2]ON=C[C@@H]1N | 250 ± 2 |
| C/C=C(N)/C=N\O[SiH3] | 300 ± 2 |

| isomer | energy |
|---|---|
| C/N=C(/C)SN | 0 |
| C=C(NC)SN | 25 ± 2 |
| CNC(C)=S=N | 101 ± 2 |

| isomer | energy |
|---|---|
| C=C(/C=C(/C)N)C[SiH2]N | 0 |
| C=C(/C=C(\C)N)C[SiH2]N | 16 ± 3 |
| CC1(N)C=C(C[SiH2]N)C1 | 57 ± 3 |
| C[C@]1(N)C[C@@H]2C[SiH2]N[C@H]21 | 81 ± 3 |
| C[C@]12C[C@H](C[SiH2]N)[C@H]1N2 | 114 ± 3 |
| CC1([NH3+])C=C(C[SiH2]N)[CH-]1 | 307 ± 3 |

| isomer | energy |
|---|---|
| C=C(C)CC(O)NCC | 0 |
| C=C(C)CC(CC)NO | 133 ± 3 |
| C=C(C)CC(CC)[NH2+][O-] | 198 ± 3 |

| isomer | energy |
|---|---|
| O=C(O)C1(Br)CCCN1 | 0 |
| O=C=C(Br)NCCCO | 228 ± 3 |
| [O-]C(Br)=C=[NH+]CCCO | 239 ± 3 |

| isomer | energy |
|---|---|
| CO[C@H](C)[C@]1(C)CCNC1 | 0 |
| C=NCC(C)(C)C(C)OC | 50 ± 3 |
| C=C(CCNC)C(C)OC | 78 ± 3 |
| CO[C@H](C)[C@]1(C)[CH-]C[NH2+]C1 | 301 ± 3 |

| isomer | energy |
|---|---|
| O=C1C=NCC1 | 0 |
| O=C1CC=NC1 | 3 ± 2 |
| OC1=CCN=C1 | 31 ± 2 |
| OC1=CN=CC1 | 43 ± 2 |
| OC1C=CN=C1 | 73 ± 2 |